Computed reactions, easiest found (gas phase, electronic energies; products apart; closed-shell steps only)

reaction, barrier, reaction energy (kJ/mol)
C=C(O)C(=O)C(O)OCP >> O=C1C[C@]1(O)[C@@H](O)OCP  189 ± 3  +132 ± 3
C=C(O)C(=O)C(O)OCP >> C=C(O)C(=O)C=O.OCP  212 ± 3  +72 ± 3
C=C(O)C(=O)C(O)OCP >> C=C(O)C(=O)C(O)O.C=P  225 ± 3  +55 ± 3
C=C(O)C(=O)C(O)OCP >> CC(O)=C=O.O=COCP  242 ± 3  +83 ± 3
C=C(O)C(=O)C(O)OCP >> C=CO.O=C1PCOC1O  302 ± 3  +54 ± 3
CCOC1OCC=C=C1Cl >> C#C/C(Cl)=C\OCC.C=O  139 ± 3  +40 ± 3
CCOC1OCC=C=C1Cl >> C=CC#CCl.CCOC=O  140 ± 3  -49 ± 3
CCOC1OCC=C=C1Cl >> C=C.OC1OCC=C=C1Cl  304 ± 3  +79 ± 3
CCOC1OCC=C=C1Cl >> C[C@H]1O[C@H]2OC[C@@H]1C=C2Cl  324 ± 3  -224 ± 3
CNCC(C)(NN)N(C)O >> C=NC(C)(CNC)NN.O  251 ± 3  -99 ± 3
CNCC(C)(NN)N(C)O >> CN=O.CNCC(C)NN  408 ± 3  +101 ± 3
C=C=C/C(C)=N/N(C)CC >> C=C/C=C(/C)N1C(C)N1C  301 ± 3  -5 ± 3
C[C@H]1ON[C@@H]1O >> CC=O.N=CO  163 ± 9  -168 ± 2
C#C[C@]1(C)CNC[C@H]1O >> C=C=C(C)CNCC=O  203 ± 3  +22 ± 3
C#C[C@]1(C)CNC[C@H]1O >> C#CC1(C)C=CNC1.O  318 ± 3  +39 ± 3
C#C[C@]1(C)CNC[C@H]1O >> C=C1N2C[C@@H](O)[C@@]1(C)C2  343 ± 3  +20 ± 3
C#C[C@]1(C)CNC[C@H]1O >> C#CC(C)(C=O)CNC  354 ± 3  +34 ± 3
C#C[C@]1(C)CNC[C@H]1O >> C#CC(C)CNCC=O  355 ± 3  +35 ± 3
C#C[C@]1(C)CNC[C@H]1O >> C#CC(C)([CH-][OH2+])CN=C  412 ± 3  +354 ± 3